Easiest reactions found, calculated (gas phase, no zero-point energy; relative to separate molecules; machine-learned potential)

reactant: C=C/C=C\OC.[SiH3]Cl
product: COC/C=C\C[SiH2]Cl
reaction energy: -26.9 ± 0.6 kcal/mol
barrier: 29.1 ± 0.6 kcal/mol

reactant: C=C/C=C\OC.[SiH3]Cl
product: C/C=C/C(OC)[SiH2]Cl
reaction energy: -25.3 ± 0.6 kcal/mol
barrier: 49.4 ± 2.1 kcal/mol

reactant: C=C/C=C\OC.[SiH3]Cl
product: COC/C=C/C[SiH2]Cl
reaction energy: -27.2 ± 0.6 kcal/mol
barrier: 52.4 ± 0.6 kcal/mol

reactant: C=C/C=C/OC.CC#C[SiH2]Cl
product: CC#C[Si@H](Cl)[C@@H](/C=C\C)OC
reaction energy: -23.0 ± 0.8 kcal/mol
barrier: 32.1 ± 0.8 kcal/mol

reactant: C=C/C=C/OC.CC#C[SiH2]Cl
product: C=CC(COC)C(C)=C=[SiH]Cl
reaction energy: 9.8 ± 0.8 kcal/mol
barrier: 45.0 ± 0.8 kcal/mol

reactant: C=C/C=C/OC.CC#C[SiH2]Cl
product: CC#C[SiH](Cl)CC/C=C/OC
reaction energy: -28.9 ± 0.8 kcal/mol
barrier: 46.3 ± 0.8 kcal/mol

reactant: C=C/C=C/OC.Cl[SiH2]C1CO1
product: COC/C=C\C[Si@H](Cl)[C@H]1CO1
reaction energy: -25.6 ± 0.8 kcal/mol
barrier: 27.9 ± 0.8 kcal/mol

reactant: C=C/C=C/OC.Cl[SiH2]C1CO1
product: C/C=C\[C@H](OC)[Si@H](Cl)[C@H]1CO1
reaction energy: -23.6 ± 0.8 kcal/mol
barrier: 31.2 ± 0.8 kcal/mol

reactant: C=C/C=C/OC.Cl[SiH2]C1CO1
product: COC/C=C/C[Si@H](Cl)[C@H]1CO1
reaction energy: -25.5 ± 0.8 kcal/mol
barrier: 50.4 ± 0.8 kcal/mol

reactant: C=C/C=C/OC.Cl[SiH2]C1CO1
product: CO/C=C/[C@H](C)[Si@H](Cl)[C@H]1CO1
reaction energy: -30.1 ± 0.8 kcal/mol
barrier: 52.9 ± 0.8 kcal/mol